Calculated start, saddle point and product (gas phase, electronic energies; ±0.6 kcal/mol)

C=C=NO/C(C)=N/C → CC(=O)N(C)CC#N ([3,3] sigmatropic shift)

Start (Å)
C 0.11 -1.86 -2.56
C 0.03 -0.59 -2.30
N -0.14 0.63 -2.22
O 0.57 1.25 -1.12
C 0.19 0.83 0.13
C 0.93 1.64 1.15
N -0.65 -0.10 0.30
C -0.99 -0.47 1.66
H 0.89 -2.24 -3.20
H -0.60 -2.54 -2.10
H 1.08 2.65 0.78
H 0.39 1.67 2.09
H 1.91 1.20 1.32
H -1.66 -1.33 1.62
H -1.52 0.34 2.18
H -0.12 -0.75 2.25

Saddle point (Å), 13 kcal/mol above the start
C -0.05 -0.80 -2.24
C -0.16 -1.82 -1.40
N -0.19 -2.62 -0.50
O 0.60 -1.79 0.86
C 0.31 -0.50 0.82
C -0.90 -0.06 1.61
N 1.04 0.26 0.09
C 0.74 1.69 0.11
H -0.88 -0.12 -2.39
H 0.84 -0.70 -2.85
H -0.65 0.77 2.27
H -1.26 -0.90 2.20
H -1.69 0.27 0.94
H 1.11 2.13 1.03
H 1.25 2.17 -0.72
H -0.33 1.91 0.04

Product (Å), -80 kcal/mol from the start
C 0.85 -0.75 -1.30
C -0.20 -1.61 -1.88
N -1.06 -2.23 -2.33
O 1.19 -1.29 1.30
C 0.50 -0.32 1.04
C -0.17 0.48 2.12
N 0.32 0.10 -0.26
C -0.69 1.06 -0.67
H 1.27 -0.13 -2.10
H 1.63 -1.37 -0.88
H 0.13 1.53 2.08
H 0.12 0.06 3.07
H -1.26 0.44 2.02
H -0.87 1.77 0.13
H -0.33 1.60 -1.54
H -1.63 0.56 -0.93

Changing bonds at start, saddle and product (Å; atoms numbered as listed): N3–O4 1.45, 1.77, 4.38; C1–N7 3.44, 2.78, 1.45


COC[C@@H]1C[C@@H]1/C=C/C(F)F → CO/C=C/C/C=C\CC(F)F

Start (Å)
C -0.30 2.29 -0.42
C -1.31 1.29 0.07
C -0.05 1.57 0.87
C 0.98 0.52 1.02
C 1.93 0.25 0.13
C -1.46 -0.01 -0.64
O -1.84 -1.00 0.30
C -1.96 -2.26 -0.31
C 2.91 -0.86 0.30
F 2.69 -1.56 1.44
F 2.79 -1.74 -0.74
H 0.29 2.00 -1.28
H -0.55 3.33 -0.38
H -2.23 1.68 0.50
H -0.22 2.14 1.77
H 0.92 -0.09 1.91
H 2.05 0.83 -0.78
H -2.22 0.07 -1.43
H -0.51 -0.30 -1.12
H -1.01 -2.58 -0.75
H -2.73 -2.25 -1.09
H -2.25 -2.96 0.47
H 3.95 -0.53 0.31

Saddle point (Å), 37 kcal/mol above the start
C -0.45 2.37 -0.11
C -1.37 1.25 0.21
C 0.34 1.91 1.07
C 1.23 0.87 1.07
C 1.44 0.07 -0.07
C -1.24 0.01 -0.45
O -2.04 -1.01 0.05
C -1.79 -2.24 -0.59
C 2.32 -1.13 0.01
F 2.13 -1.79 1.18
F 2.00 -2.00 -1.00
H 0.05 2.26 -1.07
H -0.87 3.36 -0.01
H -2.04 1.34 1.05
H 0.09 2.38 2.01
H 1.58 0.50 2.02
H 1.48 0.55 -1.05
H -1.20 0.05 -1.54
H 0.04 -0.29 -0.26
H -0.74 -2.53 -0.48
H -2.03 -2.19 -1.65
H -2.42 -2.98 -0.11
H 3.39 -0.92 -0.08

Product (Å), -6 kcal/mol from the start
C -0.48 1.91 0.10
C -1.57 0.92 0.42
C 0.63 1.86 1.11
C 1.66 1.01 1.04
C 1.85 0.02 -0.07
C -1.94 -0.02 -0.44
O -2.95 -0.90 -0.18
C -2.91 -2.06 -0.98
C 2.99 -0.92 0.20
F 2.73 -1.69 1.29
F 3.16 -1.77 -0.85
H -0.09 1.71 -0.90
H -0.89 2.92 0.07
H -2.05 0.98 1.38
H 0.57 2.53 1.96
H 2.40 1.02 1.83
H 2.06 0.52 -1.02
H -1.47 -0.12 -1.42
H 0.95 -0.59 -0.21
H -2.02 -2.65 -0.77
H -2.91 -1.80 -2.04
H -3.79 -2.64 -0.75
H 3.94 -0.42 0.37

Bond lengths, start to saddle to product (Å; atoms in order): C2–C3 1.52, 2.02, 2.49; C6–H19 1.10, 1.33, 2.95; C5–H19 2.80, 1.46, 1.09


C#CC(C)(O)C=S → CC(O)=C=CC=S ([1,3] shift of a group)

Start (Å)
C 0.10 2.30 1.01
C 0.14 1.25 0.42
C 0.18 -0.06 -0.26
C -1.19 -0.38 -0.85
O 1.12 -0.06 -1.30
C 0.50 -1.08 0.82
S 1.84 -1.98 0.84
H 0.07 3.24 1.51
H -1.15 -1.37 -1.32
H -1.96 -0.37 -0.08
H -1.43 0.36 -1.61
H 1.90 -0.52 -0.98
H -0.25 -1.15 1.60

Saddle point (Å), 43 kcal/mol above the start
C 0.48 1.22 1.46
C 0.14 1.33 0.24
C 0.03 0.11 -0.60
C -1.35 -0.25 -1.06
O 0.98 -0.19 -1.51
C 0.48 -0.34 0.94
S 2.05 -1.02 1.04
H 0.72 1.63 2.42
H -1.38 -1.32 -1.26
H -2.09 0.01 -0.31
H -1.57 0.27 -1.98
H 1.77 -0.49 -0.98
H -0.41 -0.78 1.38

Product (Å), -8 kcal/mol from the start
C 1.08 0.08 1.22
C 0.38 0.25 0.11
C -0.33 0.40 -0.99
C -1.80 0.66 -1.01
O 0.21 0.34 -2.25
C 1.25 -1.24 1.81
S 2.07 -1.52 3.18
H 1.54 0.91 1.73
H -2.30 -0.14 -1.56
H -2.20 0.71 -0.01
H -1.99 1.60 -1.53
H 1.15 0.17 -2.18
H 0.78 -2.05 1.27

Bond lengths, start to saddle to product (Å; atoms in order): C3–C6 1.52, 1.66, 3.60; C1–C6 3.41, 1.64, 1.45